Loss of ethylene: 12 computed examples (gas phase, no zero-point energy; products apart; closed-shell steps only)

(barrier, reaction energy; eV)
CCOC1=CC1CC | C=C.CCC1CC1=O | 2.06 ± 0.02 | -0.12 ± 0.01
CCN1C(S)=C(C)ON1C | C=C.CC1ON(C)N=C1S | 2.39 ± 0.03 | 0.64 ± 0.03
C=CCCC(=S)/C=N\CCC | C=C.C=CCCC(=S)CN=C | 2.49 ± 0.03 | 1.16 ± 0.03
C=C(O)C(CC)C(C)C | C/C(O)=C/C(C)C.C=C | 2.55 ± 0.02 | 1.04 ± 0.02
CCC(N)C(C)=O | C/C(O)=C/N.C=C | 2.59 ± 0.02 | 1.44 ± 0.02
CCPN(S)C(C)Br | C=C.CC(Br)N(P)S | 2.60 ± 0.02 | 1.32 ± 0.02
CCC(C=N)C=O | C=C.N/C=C/C=O | 2.64 ± 0.02 | 0.83 ± 0.02
CCN(C)/C=C(\C)Cl | C/N=C\C(C)Cl.C=C | 2.74 ± 0.03 | 0.87 ± 0.02
C=NCC(Br)OCC | C=C.C=NCC(O)Br | 2.94 ± 0.02 | 0.77 ± 0.02
CCOC1=CC1CC | C=C.CCC1C=C1O | 3.01 ± 0.01 | 0.85 ± 0.01
C=C(C)CCNCC | C=C.C=C(C)CCN | 3.07 ± 0.02 | 0.91 ± 0.02
CC/N=C(\Br)NOCC | C=C.CCONC(=N)Br | 3.44 ± 0.03 | 0.97 ± 0.03